Loss of hydrogen sulfide, calculated (gas phase, no zero-point energy; products apart; closed-shell steps only; from a machine-learned potential)

(barrier, reaction energy; kcal/mol)
C/C=C1/C[C@@H](C)N[C@@H]1S>>C/C=C1\C=NC(C)C1.S  33.0 ± 0.6  11.6 ± 0.6
C[C@@](N)(/N=C/O)[C@H](N)S>>CC(N)(C=N)/N=C/O.S  39.4 ± 0.6  17.2 ± 0.6
CCCC(N)=C=CS>>C#CC(=N)CCC.S  41.7 ± 0.6  17.6 ± 0.6
SN1CCNNS1>>C1CNN=S=N1.S  43.0 ± 2.1  5.6 ± 0.5
CCC(O)(CCO)C(=O)S>>CCC1(O)CCOC1=O.S  44.0 ± 0.7  2.2 ± 0.7
CO[C@@]1(N=O)C(F)=C[C@@]1(O)S>>COC1(N=O)C(=O)C=C1F.S  47.9 ± 0.8  6.6 ± 0.8
C[C@@H]1C[C@@](C)(S)CN1>>CC1=CNC(C)C1.S  65.3 ± 0.6  16.3 ± 0.6
C=NCC(=N)C(C)S>>C=CC(=N)CN=C.S  68.7 ± 2.1  22.2 ± 0.6
C[C@H](CCl)[C@@H](C)S>>C/C=C(/C)CCl.S  70.2 ± 0.5  20.3 ± 0.5
C/N=C/C(F)C[SiH2]S>>C/N=C/C(F)C=[SiH2].S  78.4 ± 0.6  67.4 ± 0.6